Calculated relative energies of isomers, kcal/mol (electronic energies, gas phase; best shapes found)

| isomer | energy |
|---|---|
| CCC(C(C)=O)C(O)=S | 0.0 |
| C=C(O)C(CC)C(=O)S | 8.9 ± 0.6 |
| C=C(O)C(CC)C(O)=S | 11.3 ± 0.6 |
| CC[C@H]1C(=O)C[C@@]1(O)S | 17.6 ± 0.6 |

| isomer | energy |
|---|---|
| C[C@]1(O)C[C@@H](F)ON1 | 0.0 |
| CC(=O)CC(F)ON | 4.5 ± 0.6 |
| C[C@@H]1NO[C@H](F)[C@@H]1O | 6.6 ± 0.6 |
| C=C(O)CC(F)ON | 16.6 ± 0.6 |

| isomer | energy |
|---|---|
| CC=C=C(N)PC | 0.0 |
| C/C=[C-]/C([NH3+])=P\C | 44.4 ± 0.5 |
| C/C=[C-]/C([NH3+])=P/C | 47.6 ± 0.5 |

| isomer | energy |
|---|---|
| C=N/C(Cl)=C1/CC1(S)C(=O)F | 0.0 |
| FC1=C(S)CC2=C(Cl)N2CO1 | 51.7 ± 0.8 |
| FC1=C(S)C[C-]2C(Cl)[N+]2=CO1 | 55.4 ± 0.8 |
| FC1=C(S)CC2[C-](Cl)[N+]2=CO1 | 59.3 ± 0.8 |
| FC1=C([S-])CC2C(Cl)=[N+]2CO1 | 60.0 ± 2.2 |
| C=[N+]1C(Cl)=C1C/C(S)=C(\[O-])F | 72.0 ± 0.8 |

| isomer | energy |
|---|---|
| C1=NOC[Si]2(CS2)O1 | 0.0 |
| [C-]#[N+]OC[Si]1(O)CS1 | 29.6 ± 0.6 |
| CS[Si]1=CON=CO1 | 30.2 ± 0.6 |
| [C]1NOC[Si]2(CS2)O1 | 32.6 ± 0.6 |

| isomer | energy |
|---|---|
| C=C1CC(O)=NN[SiH2]O1 | 0.0 |
| O[C@]12CC[C@H]1O[Si@@H]1NN12 | 23.4 ± 0.7 |
| CCC1(O)C(=O)N2[SiH2]N21 | 51.0 ± 0.7 |
| O=C1CCC1(O)N1N[SiH2]1 | 59.1 ± 0.7 |

| isomer | energy |
|---|---|
| CC(=N)C(C)OCCl | 0.0 |
| C=C(N)C(C)OCCl | 2.2 ± 0.6 |
| [CH-]=C([NH3+])C(C)OCCl | 70.8 ± 0.6 |

| isomer | energy |
|---|---|
| COCC(C#N)CN | 0.0 |
| COCC1CNC1=N | 13.9 ± 0.6 |
| COCC(=C=N)CN | 26.8 ± 0.6 |

| isomer | energy |
|---|---|
| [S-]N1B[O+]=CC1 | 0.0 |
| O=CCN1BS1 | 5.1 ± 2.0 |
| C=[N+]([S-])[BH2-]C#[O+] | 14.8 ± 2.0 |
| O=C1[BH2-][N+](=S)C1 | 38.7 ± 2.0 |

| isomer | energy |
|---|---|
| CC[C@H]1[C@H](O)[C@@H]2C=N[C@H]1S2 | 0.0 |
| CC[C@H](C=O)[C@H]1NC=CS1 | 3.3 ± 0.7 |
| CCC1=CSC=CNC1O | 8.4 ± 0.7 |
| CCC1=CN[C@H](C=S)[C@@H]1O | 11.1 ± 0.7 |
| CC/C(=C\O)C1NC=CS1 | 12.5 ± 0.7 |
| CCC(/C=[NH+]/C=C\[S-])=C\O | 25.0 ± 0.7 |
| CCC(/C=N\CC=S)=C\O | 28.0 ± 0.7 |